Calculated reactions, lowest barriers found (gas phase, electronic energies; relative to separate molecules; closed-shell steps only; ±1.1 kcal/mol)

From C=CC(=C)C.CSC(=O)CP(C)C
  C=C(C)[C@H](C)[C@@H](C(=O)SC)P(C)C   Ea = 77 kcal/mol, energy change -19 kcal/mol  (addition)